Addition: 10 computed examples (gas phase, no zero-point energy; relative to separate molecules; closed-shell steps only; ±0.7 kcal/mol)

(reaction energy, barrier; kcal/mol)
- BO.CC#CCF → C/C=C(/BO)CF: -49, 15
- C1=C(N2CN2)C1.CC1=C(N)CS1 → CC1(C2(N3CN3)CC2)SCC1=N: -59, 21
- CC(=O)OC(=O)CCF.CCO → CCOC(C)(O)OC(=O)CCF: -11, 34
- CC#CCF.Oc1ccccc1 → C/C=C(\CF)C1C=CC=CC1=O: -17, 35
- FCc1ccco1.Oc1ccccc1 → O=C1C=CC=C[C@H]1[C@H]1C=C(CF)OC1: 12, 39
- CC(=O)OC(C)=O.S → CC(=O)OC(C)(O)S: -5, 40
- C=CC(=C)OC.NCF → CO/C(C)=C/CNCF: -15, 44
- C#CCCF.CCO → C=C(CCF)OCC: -35, 47
- C1=CCC=C1.CC(=O)OC(=O)CC1CC1 → O=C(CC1C=CCC1)OC(=O)CC1CC1: -19, 52
- C=CN(C)C.COCCF → COC(CF)CCN(C)C: -20, 95